Calculated reactions, lowest barriers found (gas phase, electronic energies; reactants and products apart; from a machine-learned potential)

Reactions of C#N.COCCO
* COCCOC=N, Ea = 52.6 ± 0.5 kcal/mol, ΔE = -11.8 ± 0.5 kcal/mol  (addition)
* CO/C=N\CCO, Ea = 76.9 ± 0.5 kcal/mol, ΔE = -13.8 ± 0.5 kcal/mol
* COCC/N=C\O, Ea = 82.5 ± 0.5 kcal/mol, ΔE = -12.1 ± 0.5 kcal/mol
* COCC(O)C=N, Ea = 94.4 ± 0.5 kcal/mol, ΔE = -12.0 ± 0.5 kcal/mol  (addition)

Reactions of CCN(N)/C(F)=C/CO
* C=C.N/N=C(\F)CCO, Ea = 52.1 ± 0.6 kcal/mol, ΔE = +8.5 ± 0.6 kcal/mol  (loss of ethylene)
* C=C(F)N(N)CC.C=O, Ea = 66.6 ± 0.6 kcal/mol, ΔE = +18.8 ± 0.6 kcal/mol  (loss of formaldehyde)
* CCN(N)C1(F)CCO1, Ea = 67.8 ± 0.7 kcal/mol, ΔE = -4.3 ± 0.6 kcal/mol
* C/C=N\C(F)=C\CO.N, Ea = 79.3 ± 0.7 kcal/mol, ΔE = -9.1 ± 0.6 kcal/mol  (loss of ammonia)

Reactions of COO.CS(=O)(=O)CO
* COOS(C)(=O)(O)CO, Ea = 39.0 ± 0.7 kcal/mol, ΔE = +34.2 ± 0.6 kcal/mol  (addition)

Reactions of CC(C)=C1OO1.CCC(C)=O
* C=C(C)C1(C(C)(O)CC)OO1, Ea = 36.2 ± 0.5 kcal/mol, ΔE = -18.4 ± 0.5 kcal/mol  (addition)

Reactions of C=CC(=C)C.OCCF
* C/C=C(/C)CC(O)CF, Ea = 54.5 ± 2.1 kcal/mol, ΔE = -24.0 ± 0.6 kcal/mol  (addition)
* C/C=C(/C)CC(F)CO, Ea = 58.2 ± 2.1 kcal/mol, ΔE = -24.2 ± 0.6 kcal/mol  (addition)
* C=CC(C)COCCF, Ea = 58.6 ± 0.6 kcal/mol, ΔE = -8.6 ± 0.6 kcal/mol  (addition)

Reactions of CO/C(Cl)=C\N.NC1=CC1(O)O
* CO[C@@](Cl)(C=N)[C@]1(N)CC1(O)O, Ea = 27.2 ± 0.9 kcal/mol, ΔE = -42.7 ± 0.9 kcal/mol  (addition)